Calculated reaction path (electronic energies, gas phase; machine-learned potential, ±0.7 kcal/mol)

CC/N=C(\C#CCN)CC → C/C=N/C(=C=CCN)CC ([1,5] hydrogen shift)

24
reactant, positions in Å
C -1.66 1.84 -2.48
C -1.07 0.81 -1.54
N -1.07 1.32 -0.17
C -0.29 0.79 0.69
C 0.61 -0.31 0.38
C 1.35 -1.23 0.14
C 2.23 -2.35 -0.22
N 2.20 -2.73 -1.63
C -0.30 1.27 2.11
C -0.83 0.20 3.07
H -2.66 2.11 -2.16
H -1.70 1.46 -3.49
H -1.05 2.75 -2.48
H -1.67 -0.10 -1.55
H -0.06 0.53 -1.85
H 1.97 -3.22 0.38
H 3.26 -2.09 0.05
H 2.44 -1.93 -2.20
H 1.26 -2.99 -1.89
H 0.72 1.55 2.40
H -0.92 2.16 2.14
H -0.21 -0.69 3.04
H -0.84 0.58 4.09
H -1.84 -0.08 2.80

24
transition state, 42.1 kcal/mol above the reactant
C -1.16 1.32 -2.37
C -0.89 0.45 -1.18
N -0.91 1.01 0.04
C -0.20 0.62 1.07
C 0.76 -0.42 0.85
C 1.12 -0.82 -0.32
C 1.84 -1.97 -0.95
N 1.59 -2.18 -2.37
C -0.34 1.31 2.38
C -0.95 0.40 3.44
H -2.22 1.56 -2.42
H -0.88 0.81 -3.28
H -0.60 2.25 -2.29
H -1.24 -0.59 -1.23
H 0.58 -0.05 -1.15
H 1.59 -2.88 -0.41
H 2.92 -1.82 -0.82
H 1.87 -1.37 -2.90
H 0.61 -2.32 -2.54
H 0.67 1.61 2.70
H -0.94 2.21 2.24
H -0.35 -0.50 3.57
H -1.00 0.91 4.40
H -1.96 0.11 3.16

24
product, +0.4 kcal/mol relative to the reactant
C -2.80 0.68 -1.76
C -1.62 0.37 -0.91
N -1.12 1.23 -0.11
C 0.05 0.87 0.61
C 1.07 0.27 0.04
C 2.10 -0.27 -0.56
C 2.31 -1.76 -0.71
N 2.31 -2.23 -2.09
C 0.04 1.29 2.06
C -1.06 0.59 2.85
H -3.61 -0.02 -1.55
H -2.54 0.57 -2.81
H -3.14 1.70 -1.58
H -1.18 -0.63 -0.98
H 2.86 0.38 -1.01
H 1.52 -2.28 -0.17
H 3.26 -2.05 -0.26
H 3.09 -1.82 -2.60
H 1.47 -1.91 -2.56
H 1.02 1.07 2.49
H -0.11 2.37 2.09
H -0.92 -0.49 2.83
H -1.06 0.91 3.89
H -2.04 0.82 2.42

Changing bonds at start, saddle and product (Å; atoms numbered as listed): C2-H15 1.09, 1.55, 4.47; C6-H15 3.01, 1.25, 1.09